Computed reactions, easiest found (gas phase, electronic energies; reactants and products apart; closed-shell steps only; from a machine-learned potential)

C=C(O)SOC.CC1CC=NP1

| product | barrier (kcal/mol) | reaction energy (kcal/mol) |
|---|---|---|
| COSC(=O)C[C@@H]1C[C@@H](C)PN1 | 10.1 ± 0.8 | -38.3 ± 0.9 |
| COS[C@@](C)(O)[C@H]1C[C@H](C)P=N1 | 24.7 ± 0.8 | -23.4 ± 0.8 |
| COS[C@@](C)(O)[C@@]1(C)CC=NP1 | 85.4 ± 0.9 | -24.3 ± 0.8 |

COC(C)(O)N(C)O

| product | barrier (kcal/mol) | reaction energy (kcal/mol) |
|---|---|---|
| CNO.COC(C)=O | 34.1 ± 0.6 | 0.2 ± 0.6 |
| CC(=O)N(C)O.CO | 46.8 ± 0.6 | 1.9 ± 0.6 |
| CC(=O)O.CN(C)O | 62.7 ± 0.6 | -7.7 ± 0.6 |
| C=NC(C)(O)OC.O | 65.0 ± 0.6 | -19.8 ± 0.6 |
| C.COC(C)(O)N=O | 111.5 ± 0.6 | 22.8 ± 0.6 |

CCC(CC=O)C(F)F

| product | barrier (kcal/mol) | reaction energy (kcal/mol) |
|---|---|---|
| C/C=C/C(F)F.C=CO | 64.0 ± 0.6 | 32.6 ± 0.6 |
| CC/C(=C/F)CC=O.F | 70.1 ± 0.6 | 21.0 ± 0.6 |
| CCC(/C=C/O)C(F)F | 70.4 ± 0.6 | 8.5 ± 0.6 |
| CC/C(=C\F)CC=O.F | 71.0 ± 0.6 | 21.1 ± 0.6 |
| C=CO.CCC=C(F)F | 77.0 ± 0.6 | 38.0 ± 0.6 |
| CCC(CF)CC(=O)F | 90.7 ± 0.6 | -9.5 ± 0.6 |
| CC(CCC=O)C(F)F | 99.3 ± 0.6 | -0.3 ± 0.6 |

CN=C(F)F.NC(=O)B1NO1

| product | barrier (kcal/mol) | reaction energy (kcal/mol) |
|---|---|---|
| CNC(F)(F)OC(=N)B1NO1 | 18.9 ± 0.8 | -8.7 ± 0.8 |
| C=NC(F)(F)OC(N)B1NO1 | 40.4 ± 0.8 | 0.9 ± 0.8 |
| C=NC(F)(F)C(N)(O)B1NO1 | 45.8 ± 0.8 | 0.2 ± 0.8 |

C#C/C(=C\CCl)CC

| product | barrier (kcal/mol) | reaction energy (kcal/mol) |
|---|---|---|
| C=CC(=C=CCl)CC | 46.6 ± 0.6 | 1.1 ± 0.6 |
| C=C=C(/C=C/Cl)CC | 49.2 ± 0.6 | -0.6 ± 0.6 |
| C#C/C(C=C)=C\C.Cl | 55.9 ± 0.6 | 14.5 ± 0.6 |
| C=C.C=C=C=CCCl | 63.9 ± 0.6 | 38.0 ± 0.6 |

CNOC1=CCC1(C)C

| product | barrier (kcal/mol) | reaction energy (kcal/mol) |
|---|---|---|
| C=N.CC1(C)CCC1=O | 26.0 ± 0.7 | -32.9 ± 0.6 |
| CNC1CC(C)(C)C1=O | 30.2 ± 2.1 | -49.3 ± 0.6 |